Calculated reactions (electronic energies, gas phase; closed-shell steps only)

ClC(C=[NH:1])=[S:2]>>ClC1=C[NH:1][S:2]1
formed N1-S2
activation energy 1.97 ± 0.09 eV

Cl[C:3]([CH:2]=[NH:1])=[S:4]>>Cl[C@@:3]12[NH:1][C@@H:2]1[S:4]2
formed N1-C3, C2-S4
activation energy 2.47 ± 0.02 eV

N=[CH:1][C:2](=S)[Cl:3]>>N=[C:1]=[C:2]=S.[ClH:3]
broken C1-H4, C2-Cl3; formed Cl3-H4
activation energy 2.59 ± 0.02 eV

S=[C:3]([CH:2]=[NH:1])[Cl:4]>>[ClH:4].[N:1]#[CH:2].[S+]#[C-:3]
broken N1-H5, C2-C3, C3-Cl4; formed Cl4-H5
activation energy 2.77 ± 0.02 eV

S=[C:2](C=[NH:1])[Cl:3]>>S=[C:2]=C[NH:1][Cl:3]
broken C2-Cl3; formed N1-Cl3
activation energy 2.81 ± 0.09 eV

N=[CH:1]C(Cl)=[S:2]>>N=[C:1]=C(Cl)[SH:2]
broken C1-H3; formed S2-H3
activation energy 2.84 ± 0.09 eV

C=C1CC(C)([CH:1](C)[CH2:2][NH2:3])C1>>C=C1CC(C)([CH2:1]C)C1.[CH2:2]=[NH:3]
broken C1-C2, N3-H4; formed C1-H4
activation energy 4.57 ± 0.03 eV

CC(C[NH2:3])C1(C)C[C:2](=[CH2:1])C1>>C[C@H]1C[NH:3][CH2:1][C@H:2]2C[C@@]1(C)C2
broken N3-H4; formed C1-N3, C2-H4
activation energy 4.77 ± 0.03 eV